Computed activation energies (gas phase, no zero-point energy; closed-shell steps only)

Start: C1=CN=CC1

| product | barrier (kcal/mol) | kind |
|---|---|---|
| C1=CCN=C1 | 26.4 ± 0.3 | [1,5] hydrogen shift |

---

Start: CN1COCC1(C)Cl

| product | barrier (kcal/mol) | kind |
|---|---|---|
| CC1=COCN1C.Cl | 27.1 ± 0.6 | loss of hydrogen chloride |
| C/N=C(\C)COCCl | 58.3 ± 0.6 |  |
| C=C1COC[NH+]1C.[Cl-] | 72.2 ± 0.6 | loss of chloride |
| CC1=NCOC1.CCl | 73.6 ± 0.6 | loss of chloromethane |
| C[NH+]1CO[CH-]C1(C)Cl | 85.2 ± 0.6 | hydrogen shift |

---

Start: CC1C=CC(=O)C(=O)O1

| product | barrier (kcal/mol) | kind |
|---|---|---|
| C=C/C=C\C(=O)C(=O)O | 56.8 ± 0.4 |  |
| C/C=C\C1OC(=O)C1=O | 68.2 ± 0.4 | [3,3] sigmatropic shift |
| CC(=O)/C=C\C(=O)C=O | 71.7 ± 0.4 |  |
| O=C1O[C@H]2C[C@H](C2)C1=O | 79.4 ± 2.0 |  |
| Cc1ccc(O)c(=O)o1 | 84.2 ± 0.5 | [1,5] hydrogen shift |

---

Start: CC(=O)CC(C)(N)Br

| product | barrier (kcal/mol) | kind |
|---|---|---|
| CC(=N)CC(C)(O)Br | 16.6 ± 0.6 |  |
| CC(=[NH2+])CC(C)=O.[Br-] | 17.4 ± 0.6 | dissociation |
| Br.C=C(N)CC(C)=O | 26.7 ± 0.6 | loss of hydrogen bromide |
| C/C(O)=C\C(C)(N)Br | 69.0 ± 0.6 | [1,3] hydrogen shift |
| C=C(O)CC(C)(N)Br | 75.3 ± 0.6 | [1,3] hydrogen shift |